O=S(=O)(Cl)Cc1ccc(C(F)(F)F)cc1 with 7 partners: lowest computed barriers found (electronic energies, gas phase; reactants and products apart; closed-shell steps only; ±1.2 kcal/mol)

methylborane: CBOS(=O)Cc1ccc(C(F)(F)F)cc1.Cl, barrier 22.1 kcal/mol, ΔE -42.3 kcal/mol
hydroxylamine: NOS(=O)(O)(Cl)Cc1ccc(C(F)(F)F)cc1, barrier 41.6 kcal/mol, ΔE 28.8 kcal/mol
silane: O=[SH](Cl)(Cc1ccc(C(F)(F)F)cc1)O[SiH3], barrier 45.3 kcal/mol, ΔE 14.3 kcal/mol
pyrrole: O=S(O)(Cl)(Cc1ccc(C(F)(F)F)cc1)n1cccc1, barrier 54.0 kcal/mol, ΔE 39.9 kcal/mol
phosphaethene: CPOS(=O)(Cl)=Cc1ccc(C(F)(F)F)cc1, barrier 35.2 kcal/mol, ΔE 6.7 kcal/mol
methyl vinyl ether: COC(C)OS(=O)(Cl)=Cc1ccc(C(F)(F)F)cc1, barrier 41.8 kcal/mol, ΔE 19.8 kcal/mol
hydrogen cyanide: O=S(=O)(Cl)CC1=C[C@@H]2N=C[C@H]1C=C2C(F)(F)F, barrier 41.9 kcal/mol, ΔE 20.1 kcal/mol